Lowest calculated barriers found (electronic energies, gas phase; reactants and products apart; closed-shell steps only; machine-learned potential, ±0.6 kcal/mol)

C/C=C/F.CP(C)C
1. C/C=C/CP(C)C.F; activation energy 90.0 kcal/mol, reaction energy -11.7 kcal/mol
2. CCC(F)CP(C)C; activation energy 91.5 kcal/mol, reaction energy -25.6 kcal/mol  (addition)